Isomers, calculated energies in kcal/mol (gas phase, electronic energies; best shapes found; ±0.5 kcal/mol)

C=C1[C@@H](CC)C[C@@H]2C[C@]12C  0
C=C1CC(C(C)CC)=C1C  14
C=C1C[C@@H]([C@H](C)CC)C1=C  18
C=C=C(C)C(=C)C(C)CC  22

---

CC/C(=N/C)C(=O)O  0
CC/C(=N\O)C(C)=O  30
CCC1C(=O)ON1C  38
CC/C(C=O)=[N+](\C)[O-]  50
CCC(=C=O)N(C)O  63

---

N=CC(Br)C(N)=S  0
N=C1S[C@@H](N)[C@@H]1Br  6
N=C1SNCC1Br  6
N=C/C(Br)=C(/N)S  7
N=C1S[C@@H](N)[C@H]1Br  8
NC1=C(Br)C(N)S1  12
N=CC(Br)C(=N)S  12

---

CB(C)C1=CC=NC1  0
C=NCC#CB(C)C  34
CB1C#CCNCC1  42
C=[NH+]C=C=C=[B-](C)C  50

---

CN(C)C1CCS1  0
CN(C)/C=C/CS  1
CN(C)CC1CS1  3
C=CC(S)N(C)C  7

---

FC(F)(F)CC1CS1  0
FC(F)(F)C/C=C\S  3
FC(F)(F)/C=C/CS  6
FC(F)(F)[C@@H]1C[C@H]1S  10